Calculated reaction energies (electronic energies, gas phase; closed-shell steps only; ±0.03 eV)

reaction, reaction energy (eV)
COC1=CCBC/C1=C/N >> COC1=C(C=N)CBCC1  0.15